Computed reactant, transition state and product (electronic energies, gas phase; machine-learned potential, ±0.5 kcal/mol)

C=NOC(F)=C=O → C=NC(=O)C(=O)F ([1,3] shift of a group)

9
reactant, positions in Å
C 0.14 -1.92 -0.89
N 0.02 -1.07 0.04
O -0.15 0.24 -0.54
C -0.48 1.12 0.40
F -1.77 1.15 0.80
C 0.41 1.90 0.99
O 1.21 2.62 1.43
H 0.10 -1.65 -1.94
H 0.29 -2.95 -0.58

9
transition state, 10 kcal/mol above the reactant
C 0.17 -2.08 -0.77
N 0.12 -1.35 0.25
O -0.14 0.38 -0.57
C -0.51 1.23 0.26
F -1.79 1.31 0.68
C 0.37 2.02 0.93
O 1.15 2.77 1.35
H 0.05 -1.69 -1.78
H 0.34 -3.15 -0.63

9
product, -75 kcal/mol relative to the reactant
C 1.33 -1.15 -0.08
N 0.24 -0.87 0.51
O -1.77 -0.10 -1.28
C -1.46 0.62 -0.40
F -2.11 1.74 -0.12
C -0.25 0.43 0.52
O 0.17 1.32 1.22
H 1.91 -0.41 -0.63
H 1.70 -2.16 -0.03

Bond lengths, start to saddle to product (Å; atoms in order): N2-O3 1.45, 1.94, 2.80; N2-C6 3.14, 3.45, 1.39


CCO[C@@H](O)[C@H](C)O → CC(O)C=O.CCO (loss of ethanol)

20
reactant, positions in Å
C 0.42 2.65 -0.50
C 1.34 1.66 0.19
O 0.60 0.59 0.79
C 0.33 -0.47 -0.08
O 1.48 -1.24 -0.32
C -0.78 -1.28 0.57
C -1.26 -2.41 -0.31
O -1.89 -0.44 0.83
H -0.28 3.07 0.21
H -0.14 2.17 -1.31
H 1.00 3.46 -0.94
H 2.07 1.24 -0.51
H 1.88 2.14 1.00
H 0.01 -0.11 -1.06
H 1.79 -1.56 0.53
H -0.37 -1.68 1.51
H -2.04 -2.97 0.19
H -0.43 -3.08 -0.56
H -1.67 -2.01 -1.24
H -1.53 0.34 1.27

20
transition state, 45 kcal/mol above the reactant
C 0.28 2.54 -0.01
C 1.45 1.61 0.21
O 1.00 0.39 0.82
C 0.49 -0.79 -0.24
O 1.57 -1.51 -0.08
C -0.82 -1.29 0.32
C -1.34 -2.40 -0.57
O -1.79 -0.26 0.35
H -0.20 2.79 0.93
H -0.46 2.09 -0.67
H 0.63 3.47 -0.47
H 1.95 1.36 -0.72
H 2.17 2.04 0.89
H 0.36 -0.23 -1.18
H 1.77 -0.48 0.73
H -0.61 -1.67 1.32
H -2.28 -2.78 -0.16
H -0.62 -3.20 -0.63
H -1.54 -2.01 -1.57
H -1.48 0.40 0.98

20
product, 8 kcal/mol relative to the reactant
C 0.16 3.06 0.91
C 1.22 2.01 0.73
O 0.71 0.77 1.23
C 0.73 -1.50 -1.02
O 1.79 -1.32 -0.47
C -0.58 -1.69 -0.28
C -1.43 -2.75 -0.93
O -1.26 -0.45 -0.36
H -0.11 3.16 1.96
H -0.74 2.80 0.35
H 0.51 4.03 0.55
H 1.49 1.91 -0.32
H 2.13 2.28 1.28
H 0.65 -1.46 -2.12
H 1.34 0.08 1.02
H -0.35 -1.95 0.76
H -2.38 -2.84 -0.39
H -0.93 -3.72 -0.92
H -1.65 -2.47 -1.96
H -0.77 0.16 0.22

Bond lengths, start to saddle to product (Å; atoms in order): O3-C4 1.40, 1.67, 3.20; O5-H15 0.96, 1.33, 2.09; O3-H15 2.48, 1.16, 0.96


C#CC(=O)C1=C(C(N)OC)C1 → C#C/C([O-])=C1\CC1C(=[NH2+])OC ([1,2] hydrogen shift)

20
reactant, positions in Å
C -0.97 4.27 0.91
C -0.57 3.27 0.37
C -0.09 2.06 -0.27
O 0.55 2.08 -1.30
C -0.43 0.81 0.42
C -0.29 -0.48 0.51
C 0.34 -1.76 0.09
N 1.03 -2.33 1.20
O 1.21 -1.58 -1.01
C 0.54 -1.24 -2.21
C -1.21 0.16 1.52
H -1.31 5.16 1.38
H -0.47 -2.44 -0.21
H 1.42 -3.22 0.92
H 1.80 -1.73 1.47
H -0.22 -1.99 -2.45
H 1.29 -1.24 -2.99
H 0.09 -0.25 -2.15
H -2.28 0.03 1.40
H -0.87 0.25 2.55

20
transition state, 42 kcal/mol above the reactant
C -1.23 4.12 0.71
C -0.89 3.11 0.13
C -0.44 1.90 -0.54
O 0.17 1.97 -1.61
C -0.77 0.70 0.13
C -0.27 -0.54 0.38
C 0.64 -1.59 0.20
N 0.99 -2.42 1.23
O 1.35 -1.79 -0.91
C 0.89 -1.13 -2.09
C -1.08 0.11 1.46
H -1.52 5.01 1.20
H -0.73 -1.71 -0.14
H 1.67 -3.12 1.00
H 1.07 -2.00 2.14
H -0.12 -1.48 -2.33
H 1.58 -1.43 -2.87
H 0.87 -0.05 -1.96
H -2.08 -0.28 1.65
H -0.55 0.44 2.35

20
product, 0 kcal/mol relative to the reactant
C -0.15 3.71 1.46
C -0.12 2.72 0.77
C -0.03 1.49 -0.02
O 0.90 1.35 -0.85
C -1.07 0.58 0.19
C -0.89 -0.93 0.05
C 0.50 -1.25 -0.02
N 1.35 -1.14 0.98
O 1.07 -1.66 -1.13
C 0.40 -1.37 -2.37
C -1.45 -0.26 1.32
H -0.18 4.59 2.05
H -1.55 -1.49 -0.59
H 2.32 -1.00 0.76
H 1.01 -0.80 1.86
H -0.49 -1.98 -2.49
H 1.13 -1.63 -3.14
H 0.17 -0.31 -2.39
H -2.50 -0.48 1.48
H -0.87 -0.30 2.23

Bond lengths, start to saddle to product (Å; atoms in order): C7-H13 1.10, 1.42, 2.14; C6-H13 2.10, 1.36, 1.08